[1,4] hydrogen shift, calculated barrier and reaction energy (gas phase, no zero-point energy; closed-shell steps only; machine-learned potential, ±0.7 kcal/mol)

barrier, reaction energy in kcal/mol
CCC1(C)C=C1PS → CCC1(C)CC1=[PH]=S: 39, -11
O=CNC(B(O)O)C(=O)O → O=C(O)C(/[NH+]=C\O)=[B-](O)O: 38, 22
CC(Nc1cccs1)C(=O)O → CC(/[NH+]=C1\CC=CS1)=C(/[O-])O: 52, 31
C=C=C(NC(C)F)N(C)S → C=C/C(NC(C)F)=[N+](/C)[S-]: 16, -21
CS(=O)C(NC=O)C(=O)O → CS(=O)C(/[NH+]=C\O)=C(\[O-])O: 38, 29
C=C1COCNC1=C=S → C=C1COCN=C1[C]S: 40, 29
CCC(=C=O)N(C)N → CC/C(=C\[O-])[N+](C)=N: 37, -4
BrCPC1=NSNC1 → BrCPC1CN=S=N1: 63, 15
CC#CNC(C(=O)O)C(C)C → CC=C=[NH+]/C(=C(\[O-])O)C(C)C: 60, 17
CC1=NC2CNC(Cl)=C2N1S → CC1=N[C@H]2CN[C@H](Cl)C2=[N+]1[S-]: 30, -3